Ring closure (ring of 5): 6 computed examples (gas phase, no zero-point energy; closed-shell steps only)

(barrier, reaction energy; kcal/mol)
C=NC1=NC(C)=CC1 → CC1=NC2=NCC1C2: 91.5 ± 0.6, 64.3 ± 0.6
C#CN=C=C → [C]1CC=C=N1: 74.1 ± 2.0, 39.2 ± 2.0
CC=C=C=N/C(=C/C)OC → C/C=C1/[C]N=C(OC)C1C: 36.9 ± 0.7, 3.7 ± 2.1
C/C(=C\CF)C(=S)N=N → CC1=C([S-])N=[NH+]C1CF: 26.0 ± 0.6, 3.1 ± 2.1
C=C=C(N)C(=O)C(=C)C → C=C1CC(C)=C([O-])C1=[NH2+]: 20.7 ± 0.6, -19.8 ± 0.7
CC1=C(C)NC(=S)CC1 → C[C-]1[NH+]=C2CCC1(C)S2: 73.1 ± 0.7, 63.7 ± 0.6